[1,2] hydrogen shift: 6 computed examples (electronic energies, gas phase; closed-shell steps only)

barrier, reaction energy in kcal/mol
CC1=NN[C@@H]2C[C@@H]2C1>>CC1=N[NH2+][C-]2CC2C1  84.5 ± 0.6  +60.4 ± 0.6
COC[C@@H]1N[C@H]1C>>COCC1[NH2+][C-]1C  65.3 ± 0.5  +51.3 ± 0.5
CCN1CC=C1C>>CC[N+]1=CC[C-]1C  57.1 ± 0.5  +31.4 ± 0.5
CC(C)(C)C1=NCC1>>CC(C)(C)C1=[NH+][CH-]C1  81.8 ± 0.6  +44.0 ± 0.6
CC1=C(F)C(=N)SC1>>CC1C=[S+]C([NH-])=C1F  66.6 ± 0.6  +59.1 ± 2.1
COC1(C)CC=NN1>>COC1(C)C[C]NN1  75.6 ± 0.6  +38.8 ± 0.6